Isomers, calculated energies in kcal/mol (electronic energies, gas phase; best shapes found; ±0.6 kcal/mol)

| isomer | energy |
|---|---|
| C=C(C=O)[C@H]1CS[Si@@H]1F | 0.0 |
| O[SiH](F)SCC=C1C=C1 | 17.9 |
| O[C@H]1C=C1[C@H]1CS[Si@@H]1F | 40.4 |

| isomer | energy |
|---|---|
| O=C/C=C(/Br)C(=O)O | 0.0 |
| O=C(O)C1=CC(Br)O1 | 22.0 |
| O=C(O)C1(Br)C=CO1 | 26.0 |